[1,3] hydrogen shift, calculated barrier and reaction energy (gas phase, electronic energies; closed-shell steps only; ±0.6 kcal/mol)

barrier, reaction energy in kcal/mol
CC[C@@](N)(S)C[C@H]1CN1 | CC[C@@]([NH3+])([S-])C[C@H]1CN1 | 25.5 | 12.8
OP1CCCN1 | [O-]P1CCC[NH2+]1 | 29.9 | 13.7
CC(=O)NN1CC1C#N | C/C(O)=N\N1CC1C#N | 44.5 | 4.2
C=CC1CN1C(N)=O | C=CC1C[NH+]1C(=N)[O-] | 45.8 | 26.2
CN(C)N1CC1CO | C[NH+](C)N1C[C-]1CO | 63.6 | 61.3
COC(=O)N1CC1S(C)(=O)=O | COC(=O)N1CC1=S(C)(=O)O | 64.6 | 53.7